Computed reactions, easiest found (gas phase, no zero-point energy; products apart, ions in contact)

Reactions of CCN(P)O/C(C)=C(/S)CO

| product | barrier (kcal/mol) | reaction energy (kcal/mol) | kind |
|---|---|---|---|
| CC(=O)C(S)CO.CCN=P | 16 ± 1 | -31 ± 1 |  |
| CCN(P)C(S)(CO)C(C)=O | 20 ± 2 | -46 ± 1 | [1,3] shift of a group |
| C/C([O-])=C(\S)CO.CC[N+]#[PH2] | 21 ± 2 | +16 ± 2 | dissociation |